Computed reactions, easiest found (electronic energies, gas phase; reactants and products apart; closed-shell steps only)

**C=CO.CCCl**

| product | barrier (kcal/mol) | reaction energy (kcal/mol) | kind |
|---|---|---|---|
| C=COCC.Cl | 54.3 ± 0.5 | 2.3 ± 0.4 |  |
| CC(O)CCCl | 90.5 ± 0.5 | -23.4 ± 0.4 | addition |
| CC(Cl)CCO | 95.0 ± 0.5 | -22.4 ± 0.4 | addition |
| CC(Cl)C[CH-][OH2+] | 98.9 ± 0.4 | 58.8 ± 0.4 | addition |
| OCCCCCl | 99.4 ± 0.5 | -19.5 ± 0.4 | addition |


**C=CO.NCCCl**

| product | barrier (kcal/mol) | reaction energy (kcal/mol) | kind |
|---|---|---|---|
| CC(O)NCCCl | 49.6 ± 0.5 | -22.8 ± 0.5 | addition |
| Cl.NCCCC=O | 51.7 ± 0.5 | -13.7 ± 0.5 |  |
| OCCNCCCl | 61.3 ± 0.5 | -12.9 ± 0.5 | addition |
| NCCCC(O)Cl | 62.6 ± 0.6 | -25.1 ± 0.5 |  |
| C[C@@H](O)[C@H](Cl)CN | 82.2 ± 0.5 | -25.7 ± 0.5 | addition |
| NC(CCl)CCO | 98.3 ± 0.6 | -22.0 ± 0.5 | addition |


**C=C(C)CCCl.C=CO**

| product | barrier (kcal/mol) | reaction energy (kcal/mol) | kind |
|---|---|---|---|
| CC(C)(CC=O)CCCl | 29.2 ± 0.6 | -30.2 ± 0.6 | addition |
| CC(CCCl)CCC=O | 30.4 ± 0.6 | -29.8 ± 0.6 | addition |
| C/C(=C\CCl)CC(C)O | 37.2 ± 0.6 | -23.2 ± 0.6 | addition |
| C=C(CCCl)CCCO | 39.1 ± 0.7 | -18.6 ± 0.6 | addition |
| C=C(C)[C@@H](CCl)[C@@H](C)O | 79.0 ± 0.6 | -23.2 ± 0.6 | addition |


**NCCCCl.O**

| product | barrier (kcal/mol) | reaction energy (kcal/mol) | kind |
|---|---|---|---|
| Cl.NCCCO | 53.3 ± 0.4 | 4.8 ± 0.4 |  |


**CCCl.O**

| product | barrier (kcal/mol) | reaction energy (kcal/mol) | kind |
|---|---|---|---|
| CCO.Cl | 56.8 ± 0.3 | 7.3 ± 0.3 |  |
| CCl.CO | 114.7 ± 2.0 | 16.4 ± 0.3 |  |


**[C-]#[N+]Cc1ccc(C#N)cc1**

| product | barrier (kcal/mol) | reaction energy (kcal/mol) | kind |
|---|---|---|---|
| N#CCc1ccc(C#N)cc1 | 38.6 ± 0.8 | -23.1 ± 0.8 | [1,2] shift of a group |
| N#Cc1ccc(C2C=N2)cc1 | 57.7 ± 0.8 | 17.3 ± 0.8 |  |
| N#Cc1ccc2c(c1)C=NC2 | 63.5 ± 0.8 | -22.5 ± 0.8 |  |
| C=C1C=CC(C#N)(C#N)C=C1 | 72.6 ± 0.8 | 15.8 ± 0.8 | [2,5] sigmatropic shift |
| C=C1C=CC(C#N)=CC1C#N | 81.8 ± 2.1 | 10.3 ± 0.8 | [2,3] sigmatropic shift |